Calculated reactions, lowest barriers found (gas phase, electronic energies; products apart; closed-shell steps only)

product, barrier, reaction energy (kcal/mol)

# C#CC(C)CC(C)C
C=C(C)C.C=C=CC	58.6 ± 0.3	21.4 ± 0.3
C=C1C[C@H](C)C[C@@H]1C	80.5 ± 0.3	-28.8 ± 0.3
C=C1[C@H](C)[C@H]1C(C)C	83.8 ± 2.0	3.5 ± 0.3
C#C.C=CCC(C)C	108.0 ± 0.4	28.9 ± 0.3


# C=C[C@](C)(CCC)[C@H](C)[SiH3]
C/C=C(\C)C(C)[SiH3].C=CC	58.7 ± 0.7	18.5 ± 0.7
C=CC.CC([SiH3])C1(C)CC1	87.8 ± 2.1	26.1 ± 0.7
C=C.C=C(CCC)C(C)[SiH3]	111.9 ± 0.7	21.8 ± 0.7